[1,5] hydrogen shift, calculated (electronic energies, gas phase; closed-shell steps only)

reaction energy, barrier in kcal/mol
C/C=C(/C)OC(=O)C#CO → C/C=C(/C)OC(O)=C=C=O: -10.2 ± 0.4, 36.9 ± 0.4
C=CC#CCN(C)C → CC=C=C=CN(C)C: 2.0 ± 0.6, 66.5 ± 0.6
CC#CCN → C=C=[C-]C[NH3+]: 59.5 ± 0.3, 63.8 ± 0.3
CC(=O)/[O+]=C\C=C/C(F)F → CC(=[OH+])OC=C=CC(F)F: 8.0 ± 0.7, 30.6 ± 0.7
BrC1=CCC2=C1C2 → BrC1=C2CC2C=C1: -20.7 ± 0.5, 32.0 ± 0.5
CC#Cc1ccc(Cl)cc1 → C=C=C=C1C=CC(Cl)=CC1: 40.9 ± 0.7, 84.6 ± 0.7
FSC1=C=CC=N1 → FSC1=NCC#C1: 21.3 ± 2.1, 62.3 ± 2.1
C#CCc1ccc(C)cc1 → C#CCC1C=CC(=C)C=C1: 27.9 ± 0.4, 98.6 ± 0.5
SCN/C(=C(\S)Cl)C1CO1 → [S-]C/[NH+]=C(/[C@@H]1CO1)[C@@H](S)Cl: 22.9 ± 0.7, 24.4 ± 0.7
CC(Cl)/C(C=O)=C/CN → CC(Cl)C(/C=C/N)=C/O: -0.6 ± 0.6, 30.1 ± 0.6
CO/C(C)=C(\O)C#N → C=C(OC)C(O)=C=N: 30.9 ± 0.6, 71.9 ± 0.6
CSCC#Cc1cccs1 → CSC=C=C=C1CC=CS1: 26.0 ± 0.7, 76.2 ± 0.7
O=CC#CCC(F)F → OC=C=C=CC(F)F: 14.0 ± 0.6, 62.3 ± 0.6
C/C(CN)=C(\[SiH3])C#CF → C/C(=C\N)C([SiH3])=C=CF: -22.0 ± 0.6, 38.2 ± 0.7
CP(C)CC#Cc1cccs1 → CP(C)C=C=C=C1CC=CS1: 26.6 ± 0.8, 76.5 ± 0.8
C=NC1(Cl)CC(O)=C1N → C=[NH+]C1(Cl)CC([O-])=C1N: 22.1 ± 0.6, 55.9 ± 0.6
CC#CC(=O)OC → C=C=C=C(O)OC: 31.6 ± 0.3, 63.5 ± 0.3
C=C(C)/C(N)=C(/O)CF → CC(C)=C(N)/C(O)=C/F: 1.7 ± 0.6, 37.0 ± 0.6
CS(=O)(=O)C#CCC1CCC1 → CS(=O)(O)=C=C=CC1CCC1: 39.9 ± 0.8, 48.4 ± 0.8
CC/C(N)=N/C=C/O → CCC(=N)/N=C\CO: 3.7 ± 0.6, 35.6 ± 0.6